Reactions found by calculation (gas phase, electronic energies; relative to the pair in contact; products in contact; closed-shell steps only; ±3 kJ/mol)

CS[C:1](CN)=[O:2].[O-][N+:4](=[CH2:3])[O-:5]>>CS[C:1](CN)([O:2][CH2:3][N:4]=O)[O-:5]
broken N4-O5; formed C1-O5, O2-C3
Ea = 126 kJ/mol, energy change -41 kJ/mol

C=[N+:2]([O-])[O-:3].C[S:1]C(=O)CN>>C=[N:2][O-].C[S:1](C(=O)CN)=[O:3]
broken N2-O3; formed S1-O3
Ea = 243 kJ/mol, energy change 60 kJ/mol

C=[N+]([O-])[O-:3].NCC(=O)[S:1][CH3:2]>>C=[N+]([O-])[O:3][CH3:2].NCC(=O)[S-:1]
broken S1-C2; formed C2-O3
Ea = 262 kJ/mol, energy change 30 kJ/mol

NCC(=O)[S:1][CH3:2].[O-][N+]([O-])=[CH2:3]>>NCC(=O)[S-:1].O=[N+]([O-])[CH2:3][CH3:2]
broken S1-C2; formed C2-C3
Ea = 264 kJ/mol, energy change -101 kJ/mol

C(c1ccncc1)#[C-:1].[OH2:2]>>C(=C1C=C[N-]C=C1)=[CH:1][OH:2]
broken H3-O2; formed C1-H3, C1-O2
Ea = 126 kJ/mol, energy change -9 kJ/mol

CC(Br)c1cc[nH+][cH:2][cH:1]1.[NH3:3]>>C[C@H](Br)C1=CC=[NH+][CH2:2][C@H:1]1[NH2:3]
broken N3-H4; formed C1-N3, C2-H4
Ea = 271 kJ/mol, energy change 94 kJ/mol